Computed reactions and their energies (gas phase, no zero-point energy; products apart; closed-shell steps only; machine-learned potential, ±0.03 eV)

product, reaction energy (eV)

CC(C)c1ccn[nH]1
CC(C)c1cc[nH]n1	-0.02
CC(C)C1C=CN=N1	1.20
CC(C)C(=N)C=C=N	1.06
C[C@@H]1C[C@]12C=CNN2	2.11


C=CCc1cc(OC)n[nH]1
C=CCC1C=C(OC)N=N1	1.21
COC1=C[C@@]2(C[C@H]2C)N=N1	1.24
COc1cc2n(n1)CCC2	-0.51
C/C=C/c1cc(OC)n[nH]1	-0.18
C#C.C=C1CC(OC)=NN1	2.61


C=C(C)c1cc(CO)n[nH]1
CC(C)=C1C=C(CO)N=N1	0.81
C=C(C)c1ccn[nH]1.C=O	0.91
CC1COCc2cc1[nH]n2	3.25


CC(=O)Nc1ccn[nH]1
C/C(O)=N\c1ccn[nH]1	0.48
CC(=O)NC1C=CN=N1	1.42
C/C([O-])=N/C1=CC=N[NH2+]1	1.71
CC(=O)/N=C1/CC=NN1	0.72
C.O=C=Nc1ccn[nH]1	0.80
CC(=O)NC(=N)C=C=N	0.97


NC(=O)c1cc(C=O)[nH]n1
N=C(O)c1cc(C=O)[nH]n1	0.70
NC(=O)c1cc(C=O)n[nH]1	0.05
NC(=O)C1=CC(C=O)N=N1	1.54


CC(=O)c1cc(-c2cccs2)[nH]n1
CC(=O)C1=C/C(=C2/CC=CS2)N=N1	1.73


c1coc(-c2cc[nH]n2)c1
c1coc(-c2ccn[nH]2)c1	0.00
C1=C(c2ccco2)N=NC1	1.11
C#C/C=C(\O)c1cc[nH]n1	1.43


C[Si](C)(C)c1cc(C2CO2)n[nH]1
C[Si](C)(C)c1cc(C2CO2)[nH]n1	0.08
C[Si](C)(C)c1cc(CC=O)n[nH]1	-0.97
CC(=O)c1cc([Si](C)(C)C)[nH]n1	-1.35